Lowest calculated barriers found (gas phase, no zero-point energy; reactants and products apart; from a machine-learned potential, ±0.5 kcal/mol)

product, barrier, reaction energy (kcal/mol)

From N/C(Cl)=C\C#CCCO
N=C(Cl)C=C=CCCO	44.4	-1.2  ([1,5] hydrogen shift)
From C=C(Cl)C1C=N1.C=C=C=C1CN1
C=C(Cl)[C@H]1[C@H]2CC#C[C@@]3(CN3)N12	20.8	-25.2  ([4+2] cycloaddition)
Cl[C@]1([C@H]2C=N2)CC#C[C@]2(CN2)C1	28.0	-26.1  ([4+2] cycloaddition)
From CCC(O)([SiH3])C=O
CC/C(O)=C\O[SiH3]	34.8	-13.9  ([1,3] shift of a group)
CCC(O)([SiH2-])C=[OH+]	57.3	+42.9  ([1,4] hydrogen shift)
CC[C@]1([SiH3])O[C@@H]1O	58.9	+17.2
CCC(O)=C=O.[SiH4]	61.0	+38.7
CCC(=O)[SiH3].[C-]#[O+].[H][H]	66.9	+28.8
CC.O=CC(=O)[SiH3]	95.0	+21.0  (loss of ethane)
C=O.CCC(=O)[SiH3]	105.1	+23.6  (loss of formaldehyde)